Calculated reactions, lowest barriers found (electronic energies, gas phase; reactants and products apart; ±0.8 kcal/mol)

{"reactant": "C=C1OC1(C)N.CC(C)/C=C\\Br", "reactions_kcal_mol": [{"product": "CC(C)=C[C@H](Br)[C@@]1(C)O[C@@]1(C)N", "reaction_energy": -34.0, "barrier": 45.2, "type": "addition"}, {"product": "C=C1O[C@]1(C)N[C@H](Br)CC(C)C", "reaction_energy": -22.1, "barrier": 70.3, "type": "addition"}, {"product": "CC(C)[C@]12C[C@@]1([C@@](C)(N)O)[C@H]2Br", "reaction_energy": -21.6, "barrier": 70.9}]}

{"reactant": "CC(CN)OC(=O)C(=O)Cl", "reactions_kcal_mol": [{"product": "C[C@H]1CN[C@@](O)(C(=O)Cl)O1", "reaction_energy": 0.6, "barrier": 35.5}, {"product": "C=CCN.O=C(O)C(=O)Cl", "reaction_energy": 21.1, "barrier": 47.3}, {"product": "CC1CNC(=O)O1.O[C]Cl", "reaction_energy": 42.2, "barrier": 53.0}, {"product": "C/C=C/N.O=C(O)C(=O)Cl", "reaction_energy": 14.9, "barrier": 60.2}, {"product": "C=N.CCOC(=O)C(=O)Cl", "reaction_energy": 26.0, "barrier": 110.8}]}

{"reactant": "C=CC(P)OC.NC(C=O)CO", "reactions_kcal_mol": [{"product": "CO[C@H](P)[C@@H](C)O/C=C(/N)CO", "reaction_energy": -10.1, "barrier": 39.8, "type": "addition"}, {"product": "CO/C(P)=C/COCC(N)CO", "reaction_energy": -5.7, "barrier": 42.7, "type": "addition"}]}